[1,4] hydrogen shift, calculated (electronic energies, gas phase; closed-shell steps only; ±0.6 kcal/mol)

(reaction energy; kcal/mol)
CC(O)=C=NC(N)([SiH3])CO | CC([O-])=C=[NH+]C(N)([SiH3])CO | 7.6
CNC#CC#CN | CN[C]C=C=C=N | 16.1
C=CC(O)=C=N | C/C=C(\[O-])C#[NH+] | 16.0
CC(N)=C=C=NC1CN1 | C/C(N)=C\[C]/N=C1\CN1 | 22.2
CNC(=N)N(S)CN | CN/C(N)=[N+](/[S-])CN | 0.2
C=C=NNCC(=O)F | C=C/N=[NH+]\C=C(/[O-])F | -3.0